Isomers by computed energy, kcal/mol (electronic energies, gas phase; best shapes found; from a machine-learned potential, ±0.6 kcal/mol)

isomer,energy
CC(C=C=O)C=C=O,0
C#COC(=O)/C=C/C,19
C#COC(=O)C1CC1,26

---

isomer,energy
C=CCC#[N+]CO,0
C=CC1C=NC[OH+]1,13
C=CC=C=NC[OH2+],37

---

isomer,energy
C#CC1=C(N)CCB1,0
C#CC1BCCC1=N,21
C#CC=BCCC=N,52
C#CC1[B-]23CCC12[NH2+]3,62

---

isomer,energy
CCNC(=O)BPC,0
CCOC(=N)BPC,14
CCOC1NB1PC,18
CCO[C]NBPC,20
CCOC(=[NH2+])/[BH-]=P/C,20
CC[O+]1P[BH-](C)C1=N,33

---

isomer,energy
C[C@@]12OC[C@@H]1NC(Cl)=C2Cl,0
CC1=C(Cl)[C-](Cl)[NH+]=CCO1,24
C[C@@]12OC[C@@H]1N1[C@H](Cl)[C@@]12Cl,47

---

isomer,energy
CC(N)C(=S)Cl,0
C=C(S)C(N)Cl,4
N[C@@H]1C[C@@]1(S)Cl,16